Computed reactant, transition state and product (gas phase, electronic energies; machine-learned potential, ±0.7 kcal/mol)

O=C(F)C1(Br)NCOC[SiH2]1 → Br.O=C(F)C1=NCOC[SiH2]1 (loss of hydrogen bromide)

Reactant (Å):
O -1.73 2.80 0.18
C -0.73 2.28 0.55
F 0.02 2.82 1.51
C -0.16 0.98 0.06
Br 1.39 1.71 -1.15
N -1.12 0.27 -0.65
C -0.72 -0.97 -1.29
O -0.37 -1.96 -0.37
C 0.89 -1.70 0.26
Si 0.74 -0.14 1.30
H -1.75 0.85 -1.19
H -1.58 -1.34 -1.85
H 0.12 -0.79 -1.98
H 1.12 -2.58 0.85
H 1.67 -1.60 -0.50
H 2.02 0.44 1.72
H -0.17 -0.36 2.44

Transition state (Å), 25.9 kcal/mol above it:
O -1.61 2.88 0.11
C -0.75 2.26 0.61
F 0.07 2.76 1.53
C -0.47 0.79 0.40
Br 1.04 1.90 -2.20
N -0.88 0.36 -0.73
C -0.68 -1.00 -1.26
O -0.38 -1.91 -0.27
C 0.91 -1.69 0.34
Si 0.60 -0.29 1.55
H -1.07 1.09 -1.46
H -1.62 -1.30 -1.72
H 0.11 -0.89 -2.01
H 1.20 -2.63 0.80
H 1.65 -1.42 -0.42
H 1.76 0.51 1.95
H -0.22 -0.71 2.69

Product (Å), at +14.6 kcal/mol:
O -0.93 3.08 0.03
C -0.60 2.21 0.76
F -0.39 2.44 2.08
C -0.34 0.76 0.47
Br -0.51 2.07 -3.67
N -0.64 0.41 -0.72
C -0.48 -0.96 -1.17
O -0.28 -1.94 -0.20
C 0.93 -1.77 0.55
Si 0.52 -0.37 1.72
H -0.76 1.63 -2.32
H -1.40 -1.23 -1.69
H 0.34 -0.94 -1.90
H 1.14 -2.72 1.03
H 1.77 -1.54 -0.12
H 1.68 0.34 2.28
H -0.40 -0.79 2.79

Changing bonds at start, saddle and product (Å; atoms numbered as listed): C4–Br5 2.10, 3.21, 4.34; N6–H11 1.01, 1.04, 2.02; Br5–H11 3.26, 2.37, 1.44